Lowest calculated barriers found (gas phase, no zero-point energy; products apart; closed-shell steps only)

reaction, barrier, reaction energy (kJ/mol)
C=CC(O/C=C\Cl)C1CCC1 >> O=CC(Cl)C/C=C/C1CCC1  122 ± 3  -74 ± 3
C=CC(O/C=C\Cl)C1CCC1 >> ClC1CC=C(C2CCC2)OC1  296 ± 3  -118 ± 3
C=CC(O/C=C\Cl)C1CCC1 >> C=C[C-](/[O+]=C\CCl)C1CCC1  348 ± 9  158 ± 9
C=C(C)CC/N=C(\CC)OC >> CCOC.[C-]#[N+]CCC(=C)C  473 ± 3  148 ± 3
C=C=C(C#N)SC >> C=S.CC#CC#N  189 ± 2  93 ± 2
C=C=C(C#N)SC >> C=C=C=C=N.C=S  258 ± 2  231 ± 2
C=C=C(C#N)SC >> C=C(C)C(=S)C#N  309 ± 9  -82 ± 2
C=C=C(C#N)SC >> C#CC(=C=N)SC  326 ± 2  102 ± 2